COC(=O)OC with 5 partners: lowest computed barriers found (gas phase, electronic energies; relative to the pair in contact; products in contact; ±0.5 kcal/mol)

barrier and reaction energy in kcal/mol
hydroperoxide ion → COC(=O)[O-].COO   6.3   -33.8
fluoride → COC([O-])(F)OC   0.5   -2.3
acetylium → CO/C(OC(C)=O)=[O+]/C   0.3   -10.2
cyanomethanide → COC([O-])(CC#N)OC   4.7   -13.6
cyanide → COC([O-])(C#N)OC   8.3   4.3